Computed reactions, easiest found (gas phase, electronic energies; reactants and products apart; closed-shell steps only)

{"reactant": "CC/C(Cl)=C\\OC", "reactions_kcal_mol": [{"product": "CC=C=COC.Cl", "barrier": 74.4, "reaction_energy": 29.7, "error": 0.5, "type": "loss of hydrogen chloride"}, {"product": "CCC(C)(Cl)C=O", "barrier": 75.2, "reaction_energy": -21.9, "error": 0.5, "type": "[1,3] shift of a group"}, {"product": "CCC#COC.Cl", "barrier": 75.7, "reaction_energy": 38.1, "error": 0.5, "type": "loss of hydrogen chloride"}]}

{"reactant": "C=C(C)CCF.OC1CN=C1F", "reactions_kcal_mol": [{"product": "CC(C)(CCF)[C@@]1(F)N=C[C@@H]1O", "barrier": 46.2, "reaction_energy": -20.4, "error": 0.8, "type": "addition"}]}

{"reactant": "O/C=C\\NS.O/N=c1\\ccnns1", "reactions_kcal_mol": [{"product": "O=N[C@@]1([C@H](CO)NS)C=CN=NS1", "barrier": 31.6, "reaction_energy": 0.6, "error": 0.9, "type": "addition"}, {"product": "O/N=C1/SN=NC[C@@H]1[C@H](O)/C=N\\S", "barrier": 34.7, "reaction_energy": -20.8, "error": 0.9, "type": "addition"}]}

{"reactant": "CSC1CN1C#CCl", "reactions_kcal_mol": [{"product": "CS/C(C)=N\\C#CCl", "barrier": 49.2, "reaction_energy": -25.6, "error": 2.1}, {"product": "CSC/C=N\\C#CCl", "barrier": 50.0, "reaction_energy": -17.2, "error": 2.1}, {"product": "CC(Cl)=C=NCC=S", "barrier": 57.7, "reaction_energy": -31.9, "error": 0.6}, {"product": "CS/C=C\\N=C=CCl", "barrier": 67.3, "reaction_energy": -31.8, "error": 2.1}]}

{"reactant": "C[C@@]1(O)C[C@H](F)C=C(CO)O1", "reactions_kcal_mol": [{"product": "CC(=O)CC(F)CC(=O)CO", "barrier": 35.5, "reaction_energy": -2.4, "error": 0.8}, {"product": "CC(=O)CC(F)/C=C(\\O)CO", "barrier": 50.4, "reaction_energy": 8.6, "error": 0.8}, {"product": "C=C(O)CC(F)CC(=O)CO", "barrier": 58.6, "reaction_energy": 8.9, "error": 0.8}, {"product": "C/C(O)=C\\C(F)CC(=O)CO", "barrier": 73.0, "reaction_energy": 9.1, "error": 0.8}]}

{"reactant": "C=CCSCO.FC1=CPC1", "reactions_kcal_mol": [{"product": "C[C@@H](CSCO)[C@@]1(F)C=PC1", "barrier": 23.7, "reaction_energy": -26.2, "error": 0.8, "type": "addition"}, {"product": "OCSCCCC1(F)C=PC1", "barrier": 24.7, "reaction_energy": -26.2, "error": 0.8, "type": "addition"}, {"product": "OCSCCCC1PC=C1F", "barrier": 33.4, "reaction_energy": -23.7, "error": 0.8, "type": "addition"}]}

{"reactant": "FC1=C(Cl)N(Br)N1.S=C1CC2SN12", "reactions_kcal_mol": [{"product": "FC1=NN(Br)[C@@]1(Cl)S[C@@H]1C[C@H]2SN21", "barrier": 22.2, "reaction_energy": -29.0, "error": 0.9, "type": "addition"}, {"product": "FC1=C(Cl)N(Br)N1C(=S)CC1NS1", "barrier": 35.8, "reaction_energy": -32.4, "error": 1.0}]}

{"reactant": "O=C[C@@]12CC(=C[C@@H](Br)C1)O2", "reactions_kcal_mol": [{"product": "C=C(C=O)CC(Br)C=C=O", "barrier": 36.3, "reaction_energy": -47.2, "error": 2.1}, {"product": "Br.O=CC12C=C(C=CC1)O2", "barrier": 41.1, "reaction_energy": 28.0, "error": 0.7, "type": "loss of hydrogen bromide"}]}

{"reactant": "C=C[C@@]1(CC)C[C@@H](N)NNS1", "reactions_kcal_mol": [{"product": "C=CC(CC)(CC=N)SNN", "barrier": 58.8, "reaction_energy": 16.5, "error": 0.8}, {"product": "C/C=C1\\CC(N)NNS1.C=C", "barrier": 61.2, "reaction_energy": 26.1, "error": 0.8, "type": "loss of ethylene"}, {"product": "CC[C@]12C[C@@H](N)NN(S1)[C@@H]2C", "barrier": 79.0, "reaction_energy": 2.9, "error": 0.8}, {"product": "C=C=C1CC(N)NNS1.CC", "barrier": 125.3, "reaction_energy": 32.5, "error": 0.8, "type": "loss of ethane"}]}

{"reactant": "C=C1PC=CN=C1C(N)=S", "reactions_kcal_mol": [{"product": "C=C1P=CC=NC1C(N)=S", "barrier": 32.5, "reaction_energy": 0.3, "error": 0.7, "type": "[1,5] hydrogen shift"}, {"product": "C=C1P2CC=NC12C(N)=S", "barrier": 37.7, "reaction_energy": 6.2, "error": 0.7}, {"product": "Cc1pccnc1C(N)=S", "barrier": 47.2, "reaction_energy": -25.1, "error": 0.7, "type": "hydrogen shift"}, {"product": "C=C=C(/N=C\\C=P)C(N)=S", "barrier": 48.8, "reaction_energy": 37.4, "error": 0.7, "type": "ring opening"}, {"product": "NC(=S)C1=C2CC(C=N1)P2", "barrier": 64.1, "reaction_energy": 60.2, "error": 2.1, "type": "ring closure (ring of 4)"}]}

{"reactant": "CC1CCO1.COC(N)Br", "reactions_kcal_mol": [{"product": "CC(O)CCBr.COC=N", "barrier": 39.6, "reaction_energy": -20.7, "error": 0.7}]}

{"reactant": "C=NCC(C)=S.N=CC(F)(Cl)Br", "reactions_kcal_mol": [{"product": "C=NCC(=C)S[C@@H](N)[C@](F)(Cl)Br", "barrier": 23.2, "reaction_energy": -17.2, "error": 0.8, "type": "addition"}, {"product": "C=NCC(=C)SNCC(F)(Cl)Br", "barrier": 34.5, "reaction_energy": -9.8, "error": 0.8, "type": "addition"}, {"product": "CC(=S)CNC/N=C/C(F)(Cl)Br", "barrier": 44.2, "reaction_energy": -16.8, "error": 0.8, "type": "addition"}]}